Calculated reactions, lowest barriers found (gas phase, no zero-point energy; relative to separate molecules; closed-shell steps only)

product, barrier, reaction energy (eV)

From C=C1CCC(=C)C(=C)C1
C=C1CCC2=C(CC2)C1	1.95 ± 0.02	+0.39 ± 0.02
C=C1C=C(C)C(=C)CC1	3.51 ± 0.02	-0.42 ± 0.02

* * *

From C/C=C(\Cl)C#CC(=O)C#N
CC1C([C]Cl)=C1C(=O)C#N	2.96 ± 0.03	+2.67 ± 0.03
CC1C(Cl)=C=C1C(=O)C#N	3.43 ± 0.09	+2.45 ± 0.09

* * *

From CCOC1=NC1.[C-]#[N+]O/C=C/C
CCO/C(CC#N)=N\C(C)C=O	0.95 ± 0.04	-5.61 ± 0.04

* * *

From C=C1CCN=N1.FC1(F)C=CC1
FC1(F)CCC1CC1=CCN=N1	1.19 ± 0.04	-1.54 ± 0.04